Isomers, calculated energies in eV (gas phase, electronic energies; best shapes found; from a machine-learned potential, ±0.018 eV)

isomer,energy
C=C(C)OC/C(C)=C\C,0.00
C/C=C(/C)CO/C=C/C,0.18
C/C=C(/C)COC1CC1,0.65

---

isomer,energy
CC/C(N)=C(/Cl)CC,0.00
CC[C@@H](Cl)[C@@H](C)C=N,0.06
CC[C@@]1(Cl)[C@@H](C)[C@@H]1N,0.61

---

isomer,energy
C1CSSCS1,0.00
CC1SCSS1,0.01
S=CSCCS,0.57
C=CSSCS,0.82

---

isomer,energy
COc1cccc([O-])c1,0.00
COc1[c-]c(O)ccc1,1.34
COc1cc[c-]c(O)c1,1.73
[CH2-]Oc1cccc(O)c1,2.11
COc1c[c-]cc(O)c1,2.11

---

isomer,energy
C=NC(O)C1=NCS1,0.00
O/N=C1\C=NCCS1,0.40
C=N/C=C1\SCN1O,1.73
C=N/C=C(\[S-])[N+](=C)O,2.18